[1,3] hydrogen shift, calculated reaction energy and barrier (gas phase, no zero-point energy; closed-shell steps only; ±0.6 kcal/mol)

(reaction energy, barrier; kcal/mol)
CC#C/C(C)=N\C | C=C(C#CC)NC | 4.9 | 65.7
C/N=N/C(=S)N(C)N | C=NNC(=S)N(C)N | -6.4 | 66.0
C/N=C(/CCN)SC | CN/C(=C\CN)SC | 8.1 | 64.7
C/C=C(\N)N(C)C(C)=O | C/[C-]=C(\N)[NH+](C)C(C)=O | 78.3 | 80.4
C/N=C(\CNC(C)=O)C(C)=O | C/N=C(\C/N=C(\C)O)C(C)=O | 14.7 | 47.3
C/N=C(\C)OC(C)=O | C=C(O)O/C(C)=N/C | 19.6 | 75.3